Lowest calculated barriers found (electronic energies, gas phase; relative to separate molecules)

reaction, barrier, reaction energy (kcal/mol)
CC(=O)C/C=C/C=O.N -> CC(=O)CC(N)/C=C\O | 20.5 ± 0.6 | -9.6 ± 0.6
C=C/C=C/C=O.N -> C=CC(N)/C=C\O | 21.7 ± 0.5 | -5.0 ± 0.5
C=C/C=C/C=O.N -> C=C/C=C/C(N)O | 33.7 ± 0.5 | -7.7 ± 0.5
C=C/C=C/C=O.N -> C=CC(N)CC=O | 47.1 ± 0.5 | -9.2 ± 0.5
N.O=C/C=C/C(F)F -> NC(/C=C\O)C(F)F | 17.8 ± 0.6 | -13.1 ± 0.6
N.O=C/C=C/C(F)F -> NC(O)/C=C/C(F)F | 33.2 ± 0.6 | -8.7 ± 0.6
N.O=C/C=C/C(F)F -> NC(CC=O)C(F)F | 40.1 ± 0.6 | -18.1 ± 0.6
N.O=C/C=C/C(F)F -> NC(C=O)CC(F)F | 45.5 ± 0.6 | -17.3 ± 0.6
C=CC/C=C/C=O.N -> C=CCC(N)CC=O | 44.0 ± 0.6 | -13.4 ± 0.6
C=CC/C=C/C=O.N -> C=CCCC(N)C=O | 54.5 ± 0.6 | -12.6 ± 0.6
C=CC/C=C/C=O.N -> CC(N)C/C=C/C=O | 55.4 ± 0.6 | -17.3 ± 0.6
C=CC/C=C/C=O.N -> C=CCC(N)/C=C/O | 56.4 ± 0.6 | -2.5 ± 0.6
C#C/C=C\C=O.Nc1ccccc1 -> N[C@@]12C=C[C@@H](C=C1)C(/C=C\C=O)=C2 | 37.8 ± 1.0 | -1.4 ± 0.9
C#C/C=C\C=O.Nc1ccccc1 -> NC1=C[C@@H]2[C@@H](C=C=C[C@H]2C=O)C=C1 | 40.1 ± 0.9 | 19.7 ± 0.9
Nc1ccccc1.O=C/C=C\C=O -> N[C@]12C=CC=C[C@H]1[C@@H](C=O)C=CO2 | 26.0 ± 0.9 | 3.8 ± 1.0
Nc1ccccc1.O=C/C=C\C=O -> NC1=C[C@H]2C=C[C@@H]1[C@H](C=O)[C@@H]2C=O | 27.0 ± 0.9 | 2.2 ± 0.9
Nc1ccccc1.O=C/C=C\C=O -> NC1=C[C@H]2C=C[C@@H]1[C@@H](/C=C\C=O)O2 | 35.4 ± 0.9 | 19.4 ± 0.9
Nc1ccccc1.O=C/C=C\C=O -> N[C@@H]1C=C[C@@H](/C(C=O)=C/C=O)C=C1 | 58.1 ± 0.9 | 14.3 ± 0.9
Nc1ccccc1.O=C/C=C\C=O -> NC1=CC(/C(C=O)=C/C=O)C=CC1 | 59.6 ± 0.9 | 7.5 ± 0.9
Nc1ccccc1.O=C/C=C\C=O -> Nc1cccc(C(C=O)/C=C/O)c1 | 81.1 ± 0.9 | -16.5 ± 0.9
Nc1ccccc1.O=C/C=C\c1cccs1 -> NC1=CC=C[C@H]2[C@@H]1[C@@H](C=O)C=C1SC=C[C@@H]12 | 43.2 ± 1.2 | 11.0 ± 1.1
Nc1ccccc1.O=C/C=C\c1cccs1 -> NC1=C[C@H]2C=C[C@@H]1[C@]1(/C=C\C=O)SC=C[C@H]21 | 49.4 ± 1.2 | 24.4 ± 1.1
C=CC=O.Nc1ccccc1 -> O/C=C\CNc1ccccc1 | 16.5 ± 0.8 | -11.0 ± 0.8
C=CC=O.Nc1ccccc1 -> N[C@@]12C=C[C@@H](C=C1)C[C@H]2C=O | 23.2 ± 0.8 | 6.6 ± 0.8
C=CC=O.Nc1ccccc1 -> NC1=C[C@H]2C=C[C@@H]1C[C@H]2C=O | 27.1 ± 0.8 | 2.5 ± 0.8
C=CC=O.Nc1ccccc1 -> N=C1C=CC=CC1CCC=O | 31.1 ± 0.8 | 3.8 ± 0.8
C=CC=O.Nc1ccccc1 -> NC1=C[C@H]2C=C[C@@H]1[C@H](C=O)C2 | 32.0 ± 0.8 | 2.7 ± 0.8
C=CC=O.Nc1ccccc1 -> N[C@@]12C=C[C@@H](C=C1)[C@H](C=O)C2 | 32.3 ± 0.8 | 6.9 ± 0.8
C=CC=O.Nc1ccccc1 -> C=C[C@H]1O[C@@H]2C=C[C@H]1C(N)=C2 | 40.4 ± 0.8 | 23.7 ± 0.8
C=CC=O.Nc1ccccc1 -> O=CCCNc1ccccc1 | 43.5 ± 0.8 | -15.3 ± 0.8
C=CC=O.Nc1ccccc1 -> NC1=CCC(CC=C=O)C=C1 | 55.8 ± 0.9 | 11.6 ± 0.8
C=CC=O.Nc1ccccc1 -> C=CC(=O)C1C=CCC(N)=C1 | 60.0 ± 0.8 | 6.0 ± 0.8
C=CC=O.Nc1ccccc1 -> C=CCOC1C=CC=CC1=N | 60.5 ± 0.8 | 27.9 ± 0.8